[1,4] shift of a group: 4 computed examples (gas phase, electronic energies; closed-shell steps only)

(barrier; kcal/mol)
CC1NNSN=C1C=N → C[C@@H]1N[C@@]1(C=N)N=S=N: 46.9 ± 2.1
C/N=N/C(S)=C(\C=O)OC → C/N=N/C([SH+]C)=C(/[O-])C=O: 63.6 ± 2.1
CN=C=CN=O → C/[N+]([O-])=C\C#N: 51.7 ± 2.1
N=C1CC=C1OOCl → N=C1CC(Cl)/C1=[O+]\[O-]: 22.5 ± 0.8